Lowest calculated barriers found (electronic energies, gas phase; reactants and products apart)

{
 "reactant": "CO[C@@]1(Cl)CC[C@H](O)[SiH2]1",
 "reactions_kj_mol": [
  {
   "product": "COC1=CCC(O)[SiH2]1.Cl",
   "barrier": 119,
   "reaction_energy": 63,
   "error": 3,
   "type": "loss of hydrogen chloride"
  },
  {
   "product": "CO[C@H]1[SiH2][C@@H](O)C[C@H]1Cl",
   "barrier": 267,
   "reaction_energy": 16,
   "error": 3
  },
  {
   "product": "COC1(Cl)CC=C[SiH2]1.O",
   "barrier": 280,
   "reaction_energy": 22,
   "error": 3,
   "type": "loss of water"
  },
  {
   "product": "COC([SiH3])(Cl)C/C=C\\O",
   "barrier": 332,
   "reaction_energy": 56,
   "error": 9
  }
 ]
}


{
 "reactant": "CC(=N)P.C[Si]1(O)CC1=O",
 "reactions_kj_mol": [
  {
   "product": "CC(=P)N[C@@]1(O)C[Si@@]1(C)O",
   "barrier": 60,
   "reaction_energy": -95,
   "error": 3,
   "type": "addition"
  }
 ]
}


{
 "reactant": "C[C@H]1O[C@@H](C)[C@@H](N)O1",
 "reactions_kj_mol": [
  {
   "product": "C[C@H](O)O[C@@H](C)C=N",
   "barrier": 208,
   "reaction_energy": 46,
   "error": 2
  },
  {
   "product": "CC=O.C[C@@H]1O[C@@H]1N",
   "barrier": 247,
   "reaction_energy": 148,
   "error": 2,
   "type": "loss of acetaldehyde"
  },
  {
   "product": "C=C[C@@H](N)O[C@@H](C)O",
   "barrier": 289,
   "reaction_energy": 62,
   "error": 2
  },
  {
   "product": "C=CO[C@@H](C)[C@@H](N)O",
   "barrier": 292,
   "reaction_energy": 66,
   "error": 2
  },
  {
   "product": "CC(C)OC(N)C=O",
   "barrier": 394,
   "reaction_energy": 49,
   "error": 2
  }
 ]
}